Calculated reactions, lowest barriers found (gas phase, no zero-point energy; products apart; from a machine-learned potential, ±0.6 kcal/mol)

# CSN=C=C(C)CCF
→ C=S.CC(C#N)CCF: barrier 25.3 kcal/mol, reaction energy -8.5 kcal/mol
→ C=CC(C)=C=NSC.F: barrier 62.4 kcal/mol, reaction energy +8.2 kcal/mol  (loss of hydrogen fluoride)
→ C=C(C)/C(CF)=N/SC: barrier 84.4 kcal/mol, reaction energy -10.7 kcal/mol  ([1,3] shift of a group)